Lowest calculated barriers found (gas phase, electronic energies; reactants and products apart; closed-shell steps only)

# O[C@@]12C[C@@H](CO1)[SiH2]2

| product | barrier (kcal/mol) | reaction energy (kcal/mol) |
|---|---|---|
| O=C1CC(CO)[SiH2]1 | 44.9 ± 0.5 | -6.4 ± 0.5 |
| O=C1CC([SiH3])CO1 | 50.6 ± 0.5 | -36.2 ± 0.5 |
| OCC1CC(O)=[SiH]1 | 59.9 ± 0.5 | 22.1 ± 0.5 |
| CC1COC(=O)[SiH2]1 | 68.5 ± 0.5 | -32.5 ± 0.5 |
| CC1COC(O)=[SiH]1 | 73.5 ± 0.5 | 2.3 ± 0.5 |

* * *

# ON=C=C(Cl)OCl

| product | barrier (kcal/mol) | reaction energy (kcal/mol) |
|---|---|---|
| O=N/C=C(/Cl)OCl | 51.8 ± 0.5 | -6.1 ± 0.5 |

* * *

# CC(=O)P1NO1.C[C@@H]1C=C[C@@H]1Br

| product | barrier (kcal/mol) | reaction energy (kcal/mol) |
|---|---|---|
| CC1=C[C@@H](O[C@H](C)P2NO2)[C@@H]1Br | 37.6 ± 0.8 | -9.9 ± 0.8 |

* * *

# C#CC1(C)CC1

| product | barrier (kcal/mol) | reaction energy (kcal/mol) |
|---|---|---|
| CC1=C=CCC1 | 69.0 ± 2.1 | 23.9 ± 2.0 |
| C=C1[C@@H]2C[C@]12C | 90.2 ± 2.0 | 10.5 ± 0.2 |
| CC=C=C1CC1 | 93.9 ± 2.0 | 9.7 ± 0.2 |
| C=C1CC12CC2 | 110.4 ± 0.3 | 13.5 ± 0.2 |
| C#C.C=C1CC1 | 119.3 ± 0.3 | 40.7 ± 0.2 |

* * *

# C=C1[BH2-][OH+]C(O)C1

| product | barrier (kcal/mol) | reaction energy (kcal/mol) |
|---|---|---|
| C=C1BOC(O)C1.[H][H] | 27.4 ± 0.5 | -16.5 ± 0.5 |
| CC(BO)CC=O | 32.5 ± 0.5 | -48.1 ± 0.5 |
| C=C1[BH2-][O+]=CC1.O | 36.2 ± 0.5 | 7.6 ± 0.5 |
| C=C([BH2-]O)CC=[OH+] | 37.9 ± 0.5 | 34.4 ± 0.5 |
| BOC(O)CC=C | 40.9 ± 0.5 | -23.1 ± 0.5 |
| C=C(BO)CCO | 43.9 ± 0.5 | -37.9 ± 0.5 |
| B[C@@]1(CO)C[C@H]1O | 64.3 ± 0.5 | 21.6 ± 0.5 |

* * *

# N[C@@H]1O[C@@](N)(Cl)/C1=C/O

| product | barrier (kcal/mol) | reaction energy (kcal/mol) |
|---|---|---|
| NC(=O)/C(=C/O)C(N)Cl | 11.3 ± 0.6 | -31.8 ± 0.6 |
| N.NC1(Cl)OC=C1C=O | 31.4 ± 0.6 | 19.9 ± 0.6 |
| N=C(Cl)/C(=C/O)C(N)O | 49.6 ± 0.6 | -15.1 ± 0.6 |

* * *

# CCCSCOCC

| product | barrier (kcal/mol) | reaction energy (kcal/mol) |
|---|---|---|
| CCC=S.CCOC | 66.0 ± 0.6 | 22.9 ± 0.6 |
| C=CC.CCOCS | 73.0 ± 0.7 | 22.7 ± 0.6 |
| CCCCCSCO | 104.1 ± 0.6 | -7.1 ± 0.6 |

* * *

# C/C=C1/[C@H]2C[C@@H]12.CBCSC

| product | barrier (kcal/mol) | reaction energy (kcal/mol) |
|---|---|---|
| CSCB(C)[C@@H](C)[C@@H]1[C@@H]2C[C@@H]21 | 0.2 ± 0.8 | -36.9 ± 0.8 |

* * *

# CC1=C(C(=O)C(C)S)C1

| product | barrier (kcal/mol) | reaction energy (kcal/mol) |
|---|---|---|
| CC1=C([C@@]2(O)S[C@@H]2C)C1 | 33.2 ± 0.6 | 9.2 ± 0.6 |
| C[C@@H]1C[C@@]12S[C@H](C)C2=O | 57.5 ± 0.6 | -27.2 ± 0.6 |
| CC1=CC/1=C(\O)C(C)S | 63.6 ± 0.6 | 17.9 ± 0.6 |
| CC1=C(C=O)C1.CC=S | 81.8 ± 0.7 | 28.9 ± 0.6 |

* * *

# C=C=C(C=S)C(O)CCl

| product | barrier (kcal/mol) | reaction energy (kcal/mol) |
|---|---|---|
| C#C/C(=C\S)C(O)CCl | 30.9 ± 0.6 | 0.1 ± 0.6 |
| CC#CC=S.O=CCCl | 45.8 ± 0.6 | 19.2 ± 0.6 |
| CC#CC=S.O/C=C/Cl | 65.6 ± 0.6 | 27.8 ± 0.6 |
| CC1=C(C=S)C(CCl)O1 | 72.0 ± 0.7 | -10.5 ± 0.6 |
| C=C=CC=S.O=CCCl | 88.2 ± 0.6 | 18.3 ± 0.6 |
| C=C=C(C=O)C=S.CCl | 96.3 ± 0.7 | 15.3 ± 0.6 |

* * *

# C=NC(=O)NBr

| product | barrier (kcal/mol) | reaction energy (kcal/mol) |
|---|---|---|
| C=[NH+]/C([O-])=N/Br | 39.0 ± 0.4 | 17.1 ± 0.4 |
| O=C=NCNBr | 41.5 ± 0.4 | -5.8 ± 0.4 |
| C=N/C(O)=N\Br | 44.4 ± 0.4 | 9.7 ± 0.4 |

* * *

# C=C(OC=O)C(S)=C=N

| product | barrier (kcal/mol) | reaction energy (kcal/mol) |
|---|---|---|
| C=C=C(S)C(=N)OC=O | 35.4 ± 0.7 | -0.2 ± 0.6 |
| C/C(OC=O)=C1\SC1=N | 39.8 ± 0.7 | 1.8 ± 0.6 |
| C=C(OC=O)C([S-])=C=[NH2+] | 43.7 ± 0.8 | 16.4 ± 0.6 |
| C=C1OC(O)C(=N)C1=S | 46.3 ± 0.6 | -9.7 ± 0.6 |
| C=C(O)C(=C=N)SC=O | 52.0 ± 0.6 | 0.2 ± 0.6 |
| C=C(OC=O)C(=S)C=N | 55.6 ± 2.1 | -6.6 ± 0.6 |
| C=C1OCOC(=N)C1=S | 55.9 ± 0.6 | -4.1 ± 0.6 |